Addition: 6 computed examples (electronic energies, gas phase; relative to separate molecules; closed-shell steps only)

barrier in kcal/mol
- CC(C)c1ccc[nH]1.O=[O+][O-] → CC(C)C1=CC(OO[O-])C=[NH+]1: 15.0 ± 2.1
- B.N#Cc1ccc[nH]1 → B[C@H]1C=C[C@H](C#N)N1: 34.5 ± 0.6
- CS.OCCc1ccc[nH]1 → CSC1CC=C(CCO)N1: 46.2 ± 0.7
- C#N.Sc1ccc[nH]1 → N=CC1C=NC(S)=C1: 48.3 ± 0.6
- C=COC.FCc1ccc[nH]1 → COCCC1C=NC(CF)=C1: 58.0 ± 0.8
- CC(=O)O.FC(F)c1ccc[nH]1 → O=C(O)C[C@H]1C=C[C@H](C(F)F)N1: 63.2 ± 0.8